Easiest reactions found, calculated (gas phase, no zero-point energy; reactants and products apart; closed-shell steps only)

Reactions of C=C1OCC1(Br)C(=O)F
  C=C=C(Br)C(=O)F.C=O   energy change 1.10 ± 0.03 eV   barrier 2.46 ± 0.09 eV  (retro-[2+2] cycloaddition)
  C=C(Br)C(=O)F.C=C=O   energy change 0.19 ± 0.03 eV   barrier 2.60 ± 0.03 eV  (retro-[2+2] cycloaddition)
  C#COC/C(Br)=C(/O)F   energy change 1.84 ± 0.03 eV   barrier 3.37 ± 0.03 eV
  C#CC(Br)(CO)C(=O)F   energy change 0.39 ± 0.03 eV   barrier 3.81 ± 0.03 eV
  C=C1OCC1(F)Br.[C-]#[O+]   energy change 0.71 ± 0.03 eV   barrier 4.06 ± 0.03 eV  (loss of carbon monoxide)


Reactions of CCN/C=C(\C)C(C)(N)O
  CCN/C=C(\C)C(C)=O.N   energy change 0.03 ± 0.03 eV   barrier 1.70 ± 0.03 eV  (loss of ammonia)


Reactions of C/C(F)=C(/C)S.C=C(Cl)/C=C\C
  C/C=C\[C@@](C)(Cl)[C@@](C)(F)C(C)=S   energy change -0.96 ± 0.04 eV   barrier 0.88 ± 0.04 eV  (addition)
  C[C@@H]1C=C(Cl)C[C@](C)(S)[C@@]1(C)F   energy change -2.03 ± 0.04 eV   barrier 1.27 ± 0.04 eV  ([4+2] cycloaddition)
  C[C@@H]1C=C(Cl)C[C@](C)(F)[C@@]1(C)S   energy change -2.02 ± 0.04 eV   barrier 1.31 ± 0.04 eV  ([4+2] cycloaddition)


Reactions of NC[C@@H]1SNC=NC[C@H]1O
  N=CNCC(O)C(=S)CN   energy change -0.18 ± 0.03 eV   barrier 2.31 ± 0.03 eV
  N=C/N=C\[C@@H](O)[C@@H](S)CN   energy change 0.18 ± 0.03 eV   barrier 2.61 ± 0.09 eV
  NS[C@H]1CNC=NC[C@H]1O   energy change -0.11 ± 0.03 eV   barrier 2.99 ± 0.03 eV
  NCCSN/C=N\CC=O   energy change 0.46 ± 0.03 eV   barrier 3.87 ± 0.03 eV


Reactions of C#CC(=S)C(N)=O
  C#CC(=S)C(=N)O   energy change 0.48 ± 0.02 eV   barrier 2.12 ± 0.02 eV  ([1,3] hydrogen shift)
  C#CC1(S)OC1=N   energy change 1.85 ± 0.02 eV   barrier 2.18 ± 0.02 eV


Reactions of C#C/C(=C/C)C(C)NC
  C#C[C-]1C(C)[NH+](C)C1C   energy change 2.31 ± 0.03 eV   barrier 2.77 ± 0.03 eV  (ring closure (ring of 4))
  C=C1/C(=C/C)C(C)N1C   energy change -0.61 ± 0.03 eV   barrier 2.98 ± 0.03 eV
  C#C/C=C/C.C/C=N\C   energy change 0.78 ± 0.03 eV   barrier 3.28 ± 0.03 eV
  C#C[C@@]1(CC)C[C@H]1NC   energy change 0.32 ± 0.03 eV   barrier 3.40 ± 0.09 eV


Reactions of C=C=CC(C)(N)O
  C#CC.CC(N)=O   energy change -0.11 ± 0.02 eV   barrier 1.76 ± 0.02 eV
  C=C=CC(C)=O.N   energy change 0.19 ± 0.02 eV   barrier 1.80 ± 0.02 eV  (loss of ammonia)
  C=C=CC(C)=N.O   energy change 0.38 ± 0.02 eV   barrier 2.34 ± 0.02 eV  (loss of water)
  C=C=C=C(C)N.O   energy change 0.88 ± 0.02 eV   barrier 2.63 ± 0.02 eV  (loss of water)
  C=C=CC(=C)O.N   energy change 0.68 ± 0.02 eV   barrier 3.33 ± 0.02 eV  (loss of ammonia)


Reactions of C/C=C(NC)\C(N)=C(\C)P
  C/C=C(/NC)[C@@]1(N)P[C@@H]1C   energy change 0.16 ± 0.03 eV   barrier 2.02 ± 0.03 eV


Reactions of NCC1CC=C(F)C1
  F[C@@]12CC[C@@H](CN1)C2   energy change -0.48 ± 0.02 eV   barrier 2.67 ± 0.02 eV
  F[C@@H]1C[C@H]2CN[C@@H]1C2   energy change -0.36 ± 0.02 eV   barrier 3.21 ± 0.09 eV


Reactions of C#CO/C(C)=C(/O)CCC
  C=C=C(O)CCC.C=C=O   energy change -0.16 ± 0.02 eV   barrier 2.00 ± 0.02 eV  (loss of ketene)
  C=C1OC1(C)C(=O)CCC   energy change -1.25 ± 0.02 eV   barrier 2.22 ± 0.02 eV


Reactions of C[C@@H](S)[C@H](/C=C/F)[C@@H](C)NN
  C/C=N/N.CC(S)/C=C/CF   energy change 0.45 ± 0.03 eV   barrier 2.10 ± 0.03 eV
  C=C[C@@H](/C=C/F)[C@@H](C)S.NN   energy change 0.96 ± 0.03 eV   barrier 3.11 ± 0.03 eV
  CC(=N)[C@@H](/C=C/F)[C@@H](C)S.N   energy change -0.75 ± 0.03 eV   barrier 3.21 ± 0.03 eV  (loss of ammonia)


Reactions of C=C(CC)PC.O=C1C(F)=C1Cl
  CC[C@@]1(PC)C[C@]2(Cl)C(F)=C2O1   energy change 0.17 ± 0.04 eV   barrier 1.12 ± 0.04 eV  ([4+2] cycloaddition)
  C=C(CC)P(C)C1(O)C(F)=C1Cl   energy change -0.45 ± 0.04 eV   barrier 2.33 ± 0.04 eV  (addition)